Computed reactions and their energies (electronic energies, gas phase; relative to separate molecules; products apart, ions in contact; closed-shell steps only; machine-learned potential, ±0.03 eV)

**COC(F)=C=S.N[C@]12N[C@H]1CO2**
→ CO/C(F)=C(\S)OCC1N=C1N: ΔE = -1.75 eV
→ CO/C(F)=C\SN1[C@H]2CO[C@]21N: ΔE = -1.17 eV  (addition)

* * *

**C/C=C(/C=O)O[SiH3]**
→ C[C@H]1C(=O)[C@H]1O[SiH3]: ΔE = 1.45 eV
→ C/C=C1/CO[SiH2]O1: ΔE = -1.37 eV
→ CCC1=CO[SiH2]O1: ΔE = -1.39 eV
→ C=C/C(=C\O)O[SiH3]: ΔE = 0.72 eV  ([1,5] hydrogen shift)

* * *

**C#CP([C@@H](C)N)[C@H](F)C(Br)Br**
→ C=C=PC(F)C(Br)Br.CC=N: ΔE = 0.85 eV
→ C=C=PC(F)C(Br)Br.C=CN: ΔE = 0.98 eV
→ C=C=PC(C)N.FC=C(Br)Br: ΔE = 1.25 eV
→ C#CP(C=C(Br)Br)C(C)N.F: ΔE = 0.41 eV  (loss of hydrogen fluoride)
→ C#C[C@@H](C(Br)Br)P(F)[C@@H](C)N: ΔE = -0.93 eV
→ C[C@@H](N)P1/C(=C/F)[C@@H]1C(Br)Br: ΔE = -0.29 eV

* * *

**COC1(C)CN1.CP(Br)OCN**
→ CO/C(C)=[NH+]/CP(C)OCN.[Br-]: ΔE = 0.24 eV